[1,3] hydrogen shift, calculated (gas phase, electronic energies; closed-shell steps only; ±0.6 kcal/mol)

reaction energy in kcal/mol
CN1CCCN=C1S | CN1CCCNC1=S | -15.8
CP(C)(=O)c1ccc(O)o1 | CP(C)(=O)C1=CCC(=O)O1 | -9.6
COC(=O)Cc1ccc(F)cc1 | CO/C(O)=C/c1ccc(F)cc1 | +24.4
Nc1ccc(Br)o1 | N=C1CC=C(Br)O1 | +3.2
CC1=CC(C=S)=C(O)NO1 | CC1=CC(C=S)=C([O-])[NH2+]O1 | +20.3
COC(=O)CC(=O)OCC1CO1 | COC(=O)/C=C(\O)OCC1CO1 | +8.9